Computed activation energies (electronic energies, gas phase; relative to separate molecules; closed-shell steps only)

# C=C(C=N)CC.CCCC(=O)F
  CCCC1(F)NC=C(CC)CO1   barrier 27.6 ± 0.9 kcal/mol  ([4+2] cycloaddition)
  CC/C=C(/F)OCC(C=N)CC   barrier 50.5 ± 0.9 kcal/mol  (addition)
  CCCC(F)OCC(=C=N)CC   barrier 60.8 ± 0.8 kcal/mol  (addition)

* * *

# CC12C=C1N2.NC(O)C#CS
  [C-]#[N+]/C(C)=C\C(S)=C\C(N)O   barrier 21.6 ± 0.8 kcal/mol

* * *

# CN[C@H]1[C@H](C)CCN1C
  CC1[C]N(C)CC1.CN   barrier 67.5 ± 0.7 kcal/mol  (loss of methylamine)
  C/N=C/C(C)CCNC   barrier 71.5 ± 0.6 kcal/mol

* * *

# C[C@H]1[C@@H](C)[C@@]1(O)C(=S)Cl
  C=CC(C)/C(O)=C(\S)Cl   barrier 23.6 ± 0.6 kcal/mol
  C[C@@H](C(O)=C=S)[C@H](C)Cl   barrier 37.0 ± 2.1 kcal/mol
  C[C@H]1C(=O)C(=S)[C@H]1C.Cl   barrier 40.0 ± 0.6 kcal/mol  (loss of hydrogen chloride)
  CC1=C(C(=S)Cl)C1C.O   barrier 74.1 ± 0.6 kcal/mol  (loss of water)